Lowest calculated barriers found (electronic energies, gas phase; reactants and products apart; closed-shell steps only; machine-learned potential)

Reactant: FC1(F)CC12CN2
Product: CC(F)(F)C1=NC1
Barrier: 62 ± 2 kcal/mol
Reaction energy: -18 ± 1 kcal/mol

Reactant: FC1(F)CC12CN2
Product: C=NC1CC1(F)F
Barrier: 71 ± 1 kcal/mol
Reaction energy: -17 ± 1 kcal/mol

Reactant: FC1(F)CC12CN2
Product: NCC1=CC1(F)F
Barrier: 77 ± 1 kcal/mol
Reaction energy: -7 ± 1 kcal/mol

Reactant: FC1(F)CC12CN2
Product: CC(F)(F)C1=CN1
Barrier: 79 ± 2 kcal/mol
Reaction energy: 15 ± 1 kcal/mol

Reactant: FC1(F)CC12CN2
Product: F.FC1=CC12CN2
Barrier: 84 ± 1 kcal/mol
Reaction energy: 42 ± 1 kcal/mol

Reactant: CCB(N)C(C)N
Product: C=CB(N)CC.N
Barrier: 72 ± 1 kcal/mol
Reaction energy: 13 ± 1 kcal/mol

Reactant: CCB(N)C(C)N
Product: CC.CC(N)B=N
Barrier: 82 ± 1 kcal/mol
Reaction energy: 34 ± 1 kcal/mol

Reactant: CNC(F)(F)Cl.O[SiH2]S
Product: CN([SiH](O)S)C(F)(F)Cl.[H][H]
Barrier: 43 ± 1 kcal/mol
Reaction energy: -10 ± 1 kcal/mol

Reactant: CNC(F)(F)Cl.O[SiH2]S
Product: O[SiH2]CNC(F)(F)Cl.S
Barrier: 69 ± 1 kcal/mol
Reaction energy: 18 ± 1 kcal/mol

Reactant: CCCCC=O.N#CC(=O)N1NN1
Product: CCCCC(O)N1NN1C(=O)C#N
Barrier: 52 ± 1 kcal/mol
Reaction energy: -17 ± 1 kcal/mol

Reactant: CSNCBr.O=c1ccos1
Product: CSN(CBr)C(=O)/C=C\OS
Barrier: 38 ± 1 kcal/mol
Reaction energy: 4 ± 1 kcal/mol

Reactant: CSNCBr.O=c1ccos1
Product: CSN(CBr)C1(O)C=COS1
Barrier: 47 ± 1 kcal/mol
Reaction energy: 6 ± 1 kcal/mol

Reactant: CSNCBr.O=c1ccos1
Product: CSN(CBr)C1COSC1=O
Barrier: 70 ± 1 kcal/mol
Reaction energy: -4 ± 1 kcal/mol

Reactant: CSNCBr.O=c1ccos1
Product: CSN(CBr)C1C=C(O)SO1
Barrier: 77 ± 1 kcal/mol
Reaction energy: 7 ± 1 kcal/mol

Reactant: F[C@H]1[C@H]2CC(Br)=C(Cl)[C@@H]12
Product: FC1C=C(Cl)C(Br)=CC1
Barrier: 44 ± 1 kcal/mol
Reaction energy: -13 ± 1 kcal/mol

Reactant: F[C@H]1[C@H]2CC(Br)=C(Cl)[C@@H]12
Product: FC1C=CC(Cl)=C(Br)C1
Barrier: 45 ± 2 kcal/mol
Reaction energy: -15 ± 1 kcal/mol

Reactant: F[C@H]1[C@H]2CC(Br)=C(Cl)[C@@H]12
Product: F[C@H]1C=C[C@H](Br)C(Cl)=C1
Barrier: 46 ± 1 kcal/mol
Reaction energy: -15 ± 1 kcal/mol

Reactant: CC[C@H](C)[C@H](C)PF
Product: C.CCC(C)/C=P\F
Barrier: 90 ± 2 kcal/mol
Reaction energy: 12 ± 1 kcal/mol

Reactant: CC[C@H](C)[C@H](C)PF
Product: CCC(PF)C(C)C
Barrier: 103 ± 1 kcal/mol
Reaction energy: 0 ± 1 kcal/mol

Reactant: O=C1SNC1F.S=NOC1CN1
Product: O=C([C@H](F)NS)N1C[C@@H]1ON=S
Barrier: 14 ± 1 kcal/mol
Reaction energy: -27 ± 1 kcal/mol

Reactant: O=C1SNC1F.S=NOC1CN1
Product: O=C1N[C@H](ON=S)CSN[C@@H]1F
Barrier: 36 ± 1 kcal/mol
Reaction energy: -58 ± 1 kcal/mol

Reactant: CC(=O)/C(=C\O)SN(C)N
Product: C/C(O)=C(/C=O)SN(C)N
Barrier: 8 ± 1 kcal/mol
Reaction energy: 1 ± 1 kcal/mol

Reactant: CC(=O)/C(=C\O)SN(C)N
Product: CC(=O)C(=S)CO.CN=N
Barrier: 38 ± 1 kcal/mol
Reaction energy: 21 ± 1 kcal/mol

Reactant: CC(=O)/C(=C\O)SN(C)N
Product: C.CN(N)SC(=C=O)C=O
Barrier: 65 ± 1 kcal/mol
Reaction energy: 23 ± 1 kcal/mol

Reactant: CCSCOC(C)(N)O
Product: CC(N)=O.CCSCO
Barrier: 33 ± 1 kcal/mol
Reaction energy: -3 ± 1 kcal/mol

Reactant: CCSCOC(C)(N)O
Product: CCSCOC(C)=O.N
Barrier: 41 ± 1 kcal/mol
Reaction energy: -4 ± 1 kcal/mol

Reactant: CCSCOC(C)(N)O
Product: CCSCOC(C)=N.O
Barrier: 54 ± 1 kcal/mol
Reaction energy: 7 ± 1 kcal/mol

Reactant: CCSCOC(C)(N)O
Product: C.CCSCOC(N)=O
Barrier: 77 ± 1 kcal/mol
Reaction energy: -11 ± 1 kcal/mol

Reactant: C=C(C=O)N(C=N)C(C)CC
Product: CCC(C)N1C=[NH+]C/C1=C/[O-]
Barrier: 29 ± 1 kcal/mol
Reaction energy: 11 ± 1 kcal/mol

Reactant: C=C(C=O)N(C=N)C(C)CC
Product: C/C(C=O)=N/C=N.C/C=C/C
Barrier: 55 ± 1 kcal/mol
Reaction energy: 23 ± 1 kcal/mol

Reactant: C=C(C=O)N(C=N)C(C)CC
Product: C#N.CCC(C)/N=C(\C)C=O
Barrier: 57 ± 1 kcal/mol
Reaction energy: 6 ± 1 kcal/mol

Reactant: C=C(C=O)N(C=N)C(C)CC
Product: C[C@H]1CC[C@](C)(C=O)N1C=N
Barrier: 69 ± 2 kcal/mol
Reaction energy: -20 ± 1 kcal/mol

Reactant: C=C(C=O)N(C=N)C(C)CC
Product: C=C(C=O)NC=N.C=CCC
Barrier: 78 ± 1 kcal/mol
Reaction energy: 12 ± 1 kcal/mol

Reactant: C=C=CC(O)(S)SC#CC
Product: C=C=CC(=O)S.CC=C=S
Barrier: 23 ± 1 kcal/mol
Reaction energy: -9 ± 1 kcal/mol

Reactant: C=C=CC(O)(S)SC#CC
Product: C=C(/C=C(/O)S)C(C)=C=S
Barrier: 23 ± 1 kcal/mol
Reaction energy: -31 ± 1 kcal/mol

Reactant: C=C=CC(O)(S)SC#CC
Product: C=C=CC(O)=S.CC=C=S
Barrier: 25 ± 1 kcal/mol
Reaction energy: -7 ± 1 kcal/mol

Reactant: C=C=CC(O)(S)SC#CC
Product: C=C=CC(O)=S.CC#CS
Barrier: 36 ± 1 kcal/mol
Reaction energy: 4 ± 1 kcal/mol

Reactant: C=C=CC(O)(S)SC#CC
Product: C#CC.CC#CSC(O)=S
Barrier: 40 ± 1 kcal/mol
Reaction energy: 7 ± 1 kcal/mol

Reactant: C=C=CC(O)(S)SC#CC
Product: C#CC.CC#CSC(=O)S
Barrier: 40 ± 1 kcal/mol
Reaction energy: 2 ± 1 kcal/mol

Reactant: C=C=CC(O)(S)SC#CC
Product: C=C=C=C(O)S.CC=C=S
Barrier: 51 ± 1 kcal/mol
Reaction energy: 18 ± 1 kcal/mol